Isomers, calculated energies in kcal/mol (gas phase, no zero-point energy; best shapes found)

| isomer | energy |
|---|---|
| C/C(CCl)=N/OC(F)(F)F | 0.0 |
| FC(F)(F)ONC/C=C/Cl | 15.4 ± 0.7 |
| FC(F)(F)ON1CC(Cl)C1 | 18.7 ± 0.7 |
| FC(F)(F)ON1CC1CCl | 23.6 ± 0.7 |

| isomer | energy |
|---|---|
| CC1C(=O)NSN1CO | 0.0 |
| CC1C(O)=NSN1CO | 1.0 ± 0.6 |
| C[C@@H]1N2CO[C@@]1(O)NS2 | 11.7 ± 0.6 |
| C[C@@H]1N2CO[C@@]1([OH2+])[N-]S2 | 85.9 ± 0.7 |

| isomer | energy |
|---|---|
| CC(Cl)/C(C=O)=C/SCCl | 0.0 |
| CC(Cl)/C(C=S)=C/OCCl | 14.2 ± 0.7 |
| CC(Cl)/C(=C/[S-])C/[O+]=C/Cl | 63.8 ± 2.1 |

| isomer | energy |
|---|---|
| CN1CC(=O)C(CO)C1=O | 0.0 |
| C=CC(=O)CN(C)C(=O)O | 5.1 ± 0.7 |
| CN1CC(O)=CCOC1=O | 17.4 ± 0.7 |
| CNCC(=O)C1COC1=O | 23.9 ± 0.7 |
| CN1CC(=O)[C@@H]2CO[C@@]21O | 29.4 ± 0.7 |